Addition: 12 computed examples (electronic energies, gas phase; relative to separate molecules; closed-shell steps only)

(barrier, reaction energy; kcal/mol)
CC(=O)B1CO1.O=c1nc(Cl)[pH]o1 → C=C(OC1(O)N=C(Cl)PO1)B1CO1: 34.9 ± 0.9, -0.5 ± 0.9
CC#CCN=N.CC#CN1CN1 → CC(=C=CN=N)/C(C)=C/N1CN1: 34.6 ± 0.8, -46.3 ± 0.8
O=CSC=S.O=NC1=CC1 → O=C(SC=S)C1C/C1=N/O: 25.7 ± 0.7, -65.2 ± 0.7
C/N=C(/C)SC.C=C1N[SiH2]1 → C=N[C@@](C)(SC)[C@]1(C)N[SiH2]1: 40.6 ± 0.7, -20.7 ± 0.7
CC(=O)C(=N)Cl.NC1OCC1=S → C[C@@](O)(SC1=CO[C@@H]1N)C(=N)Cl: 26.1 ± 0.8, -10.7 ± 0.8
CPCC1CO1.C[C@@H]1C[C@@H]1C=O → C[C@@H]1C[C@@H]1COP(C)C[C@@H]1CO1: 69.9 ± 0.9, -21.6 ± 0.8
C=C=CS.[CH2-][S+](C)C → [CH2-]/C(=C/S)C[S+](C)C: 13.2 ± 0.6, -22.0 ± 0.6
COC(=S)CO.N=C1CC(F)O1 → CO/C(=C/O)S[C@@]1(N)C[C@H](F)O1: 31.0 ± 0.8, 0.5 ± 0.8
CC(C)=NC#N.OCC(F)(S)S → CC(C)(NC#N)SC(F)(S)CO: 30.1 ± 0.9, -12.7 ± 0.8
O=CSC=S.O=NC1=CC1 → O=NC1(OCSC=S)C=C1: 32.2 ± 0.7, -13.5 ± 0.7
C=NC(F)CO.O=C=NOc1nsso[nH]1 → C=NC(F)CO/C(O)=N\Oc1nsso[nH]1: 29.3 ± 1.1, -17.5 ± 1.1
C=C/C=C\S.CCC1=CC1S → C/C=C\[C@@H](S)S[C@@H]1C=C1CC: 38.5 ± 0.8, -18.9 ± 0.8